Calculated reaction energies (gas phase, electronic energies; products apart; closed-shell steps only; from a machine-learned potential, ±1.7 kJ/mol)

CC(C)(C)C[O:1][C:2](=O)[O:3][CH3:4] → CC(C)(C)C[O:1][CH3:4].O=[C:2]=[O:3] (loss of carbon dioxide): broken O1-C2, O3-C4; formed O1-C4; ΔE = 0 kJ/mol

CC(C)(C)CO[C:1](O[CH3:3])=[O:2] → CC(C)(C)CO[C:1]1([OH:2])O[CH2:3]1 (rearrangement): broken C3-H4; formed C1-C3, O2-H4; ΔE = 157 kJ/mol

CO[C:1](O[CH2:3]C(C)(C)C)=[O:2] → CO[C@@:1]1([OH:2])O[C@H:3]1C(C)(C)C (rearrangement): broken C3-H4; formed C1-C3, O2-H4; ΔE = 156 kJ/mol

CC(C)(C)CO[C:3](=O)[O:2][CH3:1] → CC(C)(C)CO[CH:3]=O.[CH2:1]=[O:2] (loss of formaldehyde): broken C1-H4, O2-C3; formed C3-H4; ΔE = 117 kJ/mol

CO[C:1](=O)[O:2]CC(C)(C)[CH3:3] → CO[C:1](=O)[CH2:3]C(C)(C)C[OH:2] (rearrangement): broken C1-O2, C3-H4; formed C1-C3, O2-H4; ΔE = 14 kJ/mol

CC(C)(C)CO[C:3]([O:2][CH3:1])=[O:4] → CC(C)(C)CO[C:3][OH:4].[CH2:1]=[O:2] (loss of formaldehyde): broken C1-H5, O2-C3; formed O4-H5; ΔE = 295 kJ/mol

OCC1=COC[C:1]1([OH:2])[OH:3] → OCC1=COC[C:1]1=[O:3].[OH2:2] (loss of water): broken C1-O2, O3-H4; formed O2-H4; ΔE = 7 kJ/mol

OCC1=[CH:1]OC[C:2]1(O)[OH:3] → OCC1=[C:2](O)CO[CH:1]1[OH:3] ([1,3] shift of a group): broken C2-O3; formed C1-O3; ΔE = -1 kJ/mol

OCC1=CO[CH2:1][C:2]1(O)[OH:3] → OC/C(=C/O[CH3:1])[C:2](O)=[O:3] (rearrangement): broken C1-C2, O3-H4; formed C1-H4; ΔE = -11 kJ/mol

OC1(O)CO[CH:3]=[C:2]1C[OH:1] → OC1(O)CO[CH2:3][C:2]12C[O:1]2 (rearrangement): broken O1-H4; formed O1-C2, C3-H4; ΔE = 67 kJ/mol